Hydrogen transfer between molecules: 12 computed examples (gas phase, electronic energies; relative to separate molecules; closed-shell steps only; machine-learned potential)

barrier in kJ/mol
Br.CS(=O)/C=C\C=O → C[S+](O)/C=C\C=O.[Br-]: -22 ± 2
Cl.NCCCO → [Cl-].[NH3+]CCCO: -21 ± 2
Cl.NCN → NC[NH3+].[Cl-]: -1 ± 1
CN1NC1=O.N/N=C(/N)CCl → CN1N=C1[O-].NNC(=[NH2+])CCl: 10 ± 3
FC(CS)N=S.O/C(F)=C\OP → FC(CS)N[S-].O=C(F)/C=[O+]/P: 17 ± 9
O=C/C=C\S.c1c[nH]cn1 → O=C/C=C\[S-].c1c[nH+]c[nH]1: 17 ± 3
NCc1ccc(N)cc1.O=[O+][O-] → NC=C1C=CC(=[NH2+])C=C1.[O-]OO: 53 ± 9
C=CCCN.O=[O+][O-] → C=CCC=[NH2+].[O-]OO: 56 ± 9
CN.O=[O+][O-] → C=[NH2+].[O-]OO: 64 ± 9
C=C1C2=NC12Br.NN1PC1F → CC1=C2[N-]C12Br.N[N+]1=PC1F: 128 ± 9
C=CN(C)C.CC(=O)N/C=C\C=O → C/C([O-])=N/C=C\C=O.CC=[N+](C)C: 132 ± 4
NN.O=C/C=C/c1ccccc1 → N=[NH2+].[O-]/C=C/C=C1/C=CC=CC1: 233 ± 9